Isomers, calculated energies in eV (electronic energies, gas phase; best shapes found; machine-learned potential)

| isomer | energy |
|---|---|
| CNC(=O)CCN | 0.00 |
| COC(=N)CCN | 0.80 ± 0.02 |
| COC1(N)CCN1 | 1.52 ± 0.02 |

---

| isomer | energy |
|---|---|
| C/N=C/C(=N/S)C(=O)Cl | 0.00 |
| CN=C=C(NS)C(=O)Cl | 0.41 ± 0.03 |
| CC1=N[SH+]N/C1=C(/[O-])Cl | 0.46 ± 0.03 |
| C[NH+]=C=C(N[S-])C(=O)Cl | 1.16 ± 0.03 |

---

| isomer | energy |
|---|---|
| OC(S)c1ccc(Cl)cc1 | 0.00 |
| O[C@H]1S[C@]12C=CC(Cl)=CC2 | 1.23 ± 0.03 |
| S[C@H]1O[C@]12C=CC(Cl)=CC2 | 1.87 ± 0.03 |

---

| isomer | energy |
|---|---|
| COCC(=O)NCCF | 0.00 |
| COCC(=N)OC(C)F | 0.30 ± 0.03 |
| COCC(=N)OCCF | 0.70 ± 0.03 |

---

| isomer | energy |
|---|---|
| C=C1COC(CCO)=N1 | 0.00 |
| C=C=CNC(=O)CCO | 0.57 ± 0.03 |
| C#CCOC(=N)CCO | 1.46 ± 0.03 |
| C#CCOC1(N)CCO1 | 2.03 ± 0.03 |

---

| isomer | energy |
|---|---|
| CN/N=C(\S)C(C)=O | 0.00 |
| C/N=N/C(S)=C(\C)O | 0.51 ± 0.02 |
| C/N=N/C(S)C(C)=O | 0.58 ± 0.02 |
| C=[NH+]N/C(S)=C(\C)[O-] | 2.57 ± 0.09 |

---

| isomer | energy |
|---|---|
| COCCC1CC=NC1 | 0.00 |
| C/C=N\C=C\CCOC | 0.72 ± 0.03 |
| C=C/N=C\CCCOC | 0.79 ± 0.03 |

---

| isomer | energy |
|---|---|
| CNC(=O)CN | 0.00 |
| COC(=N)CN | 0.76 ± 0.02 |
| COCC(=N)N | 0.89 ± 0.02 |
| CO/C(N)=C\N | 1.38 ± 0.02 |
| NCC1(N)CO1 | 1.41 ± 0.02 |
| COC1(N)CN1 | 1.84 ± 0.02 |

---

| isomer | energy |
|---|---|
| CCC1[BH-]2C(=[NH2+])C21 | 0.00 |
| CCC1[BH2-]C1=C=[NH2+] | 1.10 ± 0.02 |
| [BH2-]=C(C=C=[NH2+])CC | 1.64 ± 0.02 |

---

| isomer | energy |
|---|---|
| NC(O)NCF | 0.00 |
| NCNC(O)F | 0.05 ± 0.02 |
| NCN(O)CF | 1.82 ± 0.02 |
| NCCN(O)F | 3.31 ± 0.02 |